Isomers by computed energy, kcal/mol (gas phase, no zero-point energy; best shapes found; ±0.5 kcal/mol)

isomer,energy
C[C@@H]1COC[C@H]1Br,0.0
C[C@@H]1COC[C@@H]1Br,0.4
C=C(Br)C(C)CO,8.2
C[C@@H]1CO[C@@]1(C)Br,10.1